Substituent effects on [R]C=O with imidazole (addition), calculated (gas phase, electronic energies; relative to separate molecules; lowest routes found; machine-learned potential, ±0.7 kcal/mol)

R = tert-butyl: CC(C)(C)C=O.c1c[nH]cn1 → CC(C)(C)[C@H](O)[C@@H]1C=NC=N1

| R | barrier (kcal/mol) | reaction energy (kcal/mol) |
|---|---|---|
| isopropyl | 35.0 | 1.3 |
| H | 35.2 | -4.5 |
| tert-butyl | 35.5 | 2.0 |
| ethyl | 35.9 | -0.1 |
| carboxy | 36.4 | -5.3 |
| oxiranyl | 38.9 | -1.6 |
| methoxy | 41.3 | 15.2 |
| acetoxy | 41.5 | -0.2 |
| fluoro | 49.5 | 8.7 |